Easiest reactions found, calculated (gas phase, electronic energies; reactants and products apart; closed-shell steps only; machine-learned potential)

{
  "reactant": "C=C1OC(N)C2=C3[C-]1[NH+]32",
  "reactions_kj_mol": [
    {
      "product": "C=C1C#CC(=N)C(N)O1",
      "barrier": 6,
      "reaction_energy": -397,
      "error": 3
    },
    {
      "product": "C=C1OC(N)C#CC1=N",
      "barrier": 17,
      "reaction_energy": -387,
      "error": 3
    }
  ]
}

{
  "reactant": "C=NC(C)(F)C1=CCC1",
  "reactions_kj_mol": [
    {
      "product": "C=CC(=C)C(C)(F)N=C",
      "barrier": 150,
      "reaction_energy": -31,
      "error": 3,
      "type": "ring opening"
    },
    {
      "product": "C#N.CC(F)=C1CCC1",
      "barrier": 201,
      "reaction_energy": 21,
      "error": 3,
      "type": "loss of hydrogen cyanide"
    },
    {
      "product": "C=C(F)C1=CCC1.C=N",
      "barrier": 307,
      "reaction_energy": 102,
      "error": 3
    },
    {
      "product": "C[C@]1(F)NC[C@@H]2CC=C21",
      "barrier": 316,
      "reaction_energy": -6,
      "error": 9
    },
    {
      "product": "CN1C(=C2CC2)C1(C)F",
      "barrier": 416,
      "reaction_energy": 148,
      "error": 3
    }
  ]
}

{
  "reactant": "C=C(OC)[C@H]1[C@H](C)C[C@@]1(C)N",
  "reactions_kj_mol": [
    {
      "product": "CO/C(C)=C/C(C)CC(C)=N",
      "barrier": 155,
      "reaction_energy": -31,
      "error": 3
    },
    {
      "product": "C=C(OC)C(C(C)=N)C(C)C",
      "barrier": 374,
      "reaction_energy": -30,
      "error": 3
    }
  ]
}

{
  "reactant": "COC(Cl)CN.NC(=O)N=S",
  "reactions_kj_mol": [
    {
      "product": "COC(Cl)(CN)[SH+]/N=C(/N)[O-]",
      "barrier": 112,
      "reaction_energy": -50,
      "error": 9,
      "type": "addition"
    },
    {
      "product": "NCC(Cl)OCS/N=C(/N)O",
      "barrier": 123,
      "reaction_energy": -141,
      "error": 9,
      "type": "addition"
    }
  ]
}

{
  "reactant": "O=[C-]C12O[S+]1C2Br",
  "reactions_kj_mol": [
    {
      "product": "O=C(C#[O+])C([S-])Br",
      "barrier": 71,
      "reaction_energy": 7,
      "error": 9
    },
    {
      "product": "O=C(Br)C12[CH-][S+]1O2",
      "barrier": 76,
      "reaction_energy": -126,
      "error": 2,
      "type": "[1,3] shift of a group"
    },
    {
      "product": "O=C1SC1Br.[C-]#[O+]",
      "barrier": 76,
      "reaction_energy": -179,
      "error": 9,
      "type": "loss of carbon monoxide"
    }
  ]
}

{
  "reactant": "C=C1C(F)CN1C",
  "reactions_kj_mol": [
    {
      "product": "C/N=C1\\CCC1F",
      "barrier": 218,
      "reaction_energy": -25,
      "error": 9,
      "type": "[1,3] shift of a group"
    },
    {
      "product": "CC1=[N+](C)[CH-]C1F",
      "barrier": 323,
      "reaction_energy": 165,
      "error": 2,
      "type": "[1,4] hydrogen shift"
    }
  ]
}

{
  "reactant": "CN1CCCC(=O)[Si]1(Cl)CN",
  "reactions_kj_mol": [
    {
      "product": "C=N.CN1CCCC(O)=[Si]1Cl",
      "barrier": 267,
      "reaction_energy": 284,
      "error": 3
    },
    {
      "product": "C=CN(C)[Si](Cl)(CN)C(=C)O",
      "barrier": 268,
      "reaction_energy": 76,
      "error": 3
    },
    {
      "product": "CN1CCCC(=O)C[Si]1(N)Cl",
      "barrier": 285,
      "reaction_energy": -157,
      "error": 9
    },
    {
      "product": "CN1CCCC(=O)/[Si]1=C/N.Cl",
      "barrier": 314,
      "reaction_energy": 324,
      "error": 3,
      "type": "loss of hydrogen chloride"
    },
    {
      "product": "CN(CCCC=O)[Si]1(Cl)CN1",
      "barrier": 347,
      "reaction_energy": 96,
      "error": 3
    },
    {
      "product": "C.NC[Si]1(Cl)N=CCCC1=O",
      "barrier": 397,
      "reaction_energy": 59,
      "error": 9,
      "type": "loss of methane"
    },
    {
      "product": "C=N[Si](Cl)(CN)C(=O)CCC",
      "barrier": 426,
      "reaction_energy": 59,
      "error": 3
    }
  ]
}

{
  "reactant": "CN/C(=C\\N)CBr",
  "reactions_kj_mol": [
    {
      "product": "C/N=C(/CN)CBr",
      "barrier": 278,
      "reaction_energy": 9,
      "error": 2
    },
    {
      "product": "CN/C(C=N)=C/Br.[H][H]",
      "barrier": 427,
      "reaction_energy": 132,
      "error": 2,
      "type": "loss of hydrogen"
    }
  ]
}

{
  "reactant": "CO[C@]1(C)OCC[C@H]1/C=C/S",
  "reactions_kj_mol": [
    {
      "product": "CO[C@]1(C)OCC[C@H]1CC=S",
      "barrier": 249,
      "reaction_energy": -1,
      "error": 3,
      "type": "[1,3] hydrogen shift"
    },
    {
      "product": "C=C(OC)OCC/C=C\\CS",
      "barrier": 264,
      "reaction_energy": 90,
      "error": 3
    },
    {
      "product": "C=C1OCCC1/C=C/S.CO",
      "barrier": 277,
      "reaction_energy": 100,
      "error": 3,
      "type": "loss of methanol"
    },
    {
      "product": "COC(C)OCC/C=C/C=S",
      "barrier": 330,
      "reaction_energy": 66,
      "error": 9
    },
    {
      "product": "CO[C@@H](C)[C@H](/C=C/S)CC=O",
      "barrier": 374,
      "reaction_energy": 37,
      "error": 3
    },
    {
      "product": "C=C[C@@H](/C=C/S)[C@@](C)(O)OC",
      "barrier": 374,
      "reaction_energy": 51,
      "error": 3
    }
  ]
}

{
  "reactant": "CC1=CCC(=N)SC1",
  "reactions_kj_mol": [
    {
      "product": "C=CC(=C)C.N=C=S",
      "barrier": 214,
      "reaction_energy": 91,
      "error": 2,
      "type": "retro-[4+2] cycloaddition"
    },
    {
      "product": "C/C(=C/CC#N)CS",
      "barrier": 249,
      "reaction_energy": 20,
      "error": 2
    },
    {
      "product": "CC1=CC=C([NH-])[SH+]C1",
      "barrier": 299,
      "reaction_energy": 224,
      "error": 2,
      "type": "hydrogen shift"
    },
    {
      "product": "C[C@]12CS[C@@]3(C[C@@H]13)N2",
      "barrier": 334,
      "reaction_energy": 281,
      "error": 9
    },
    {
      "product": "C/C(C=S)=C/CC=N",
      "barrier": 340,
      "reaction_energy": 82,
      "error": 2
    },
    {
      "product": "C/C=C(/C)CSC#N",
      "barrier": 427,
      "reaction_energy": 25,
      "error": 2
    }
  ]
}

{
  "reactant": "C[C@H](Cl)C1=C2CN[C@H](C2)C1=S",
  "reactions_kj_mol": [
    {
      "product": "C=C1C[NH+]=CC([S-])=C1C(C)Cl",
      "barrier": 97,
      "reaction_energy": -136,
      "error": 9,
      "type": "ring opening"
    },
    {
      "product": "C=C1CC(N)C(=S)/C1=C(\\C)Cl",
      "barrier": 220,
      "reaction_energy": -184,
      "error": 4
    }
  ]
}

{
  "reactant": "C1=COC2(CCC1)CCC2",
  "reactions_kj_mol": [
    {
      "product": "O=CCCCC=C1CCC1",
      "barrier": 217,
      "reaction_energy": 19,
      "error": 2
    },
    {
      "product": "O=CCCCCC1=CCC1",
      "barrier": 227,
      "reaction_energy": 26,
      "error": 2
    },
    {
      "product": "O=CC1CCCC12CCC2",
      "barrier": 268,
      "reaction_energy": -53,
      "error": 9,
      "type": "[1,3] shift of a group"
    },
    {
      "product": "O/C=C\\CCC=C1CCC1",
      "barrier": 273,
      "reaction_energy": 47,
      "error": 2
    },
    {
      "product": "O/C=C\\CCCC1=CCC1",
      "barrier": 281,
      "reaction_energy": 59,
      "error": 2
    }
  ]
}